Loss of methanethiol, calculated barrier and reaction energy (gas phase, electronic energies; products apart; closed-shell steps only)

barrier, reaction energy in kJ/mol
CSC(C)(N)/C=C/Cl | CC(=N)/C=C/Cl.CS | 183 ± 9 | +59 ± 2
CNOC(O)(/N=N/CO)SC | CNO/C(O)=N/N=C/O.CS | 191 ± 9 | -23 ± 3
CCN/C=C(\O)SC | CCNC=C=O.CS | 210 ± 2 | +113 ± 2
CSC[NH2+][B-](F)(F)F | C=[NH+][B-](F)(F)F.CS | 221 ± 2 | +104 ± 2
CNOC(O)(/N=N/CO)SC | CNO/C(O)=N/N=C\O.CS | 233 ± 3 | -36 ± 3
CS[C@@H](N)[C@H](C)CCl | C/C(=C\N)CCl.CS | 238 ± 2 | +78 ± 2
CS/C(C)=C(\N)Cl | C=C=C(N)Cl.CS | 377 ± 2 | +185 ± 2